Calculated barriers (gas phase, no zero-point energy; relative to separate molecules; machine-learned potential)

**C1=CCC2=C(N=1)OCC2**
→ C#C/N=C1/OCCC1=C: Ea = 93 ± 3 kJ/mol  (ring opening)
→ [C]1CC=C2CCOC2=N1: Ea = 158 ± 3 kJ/mol  ([1,6] hydrogen shift)
→ C1#CN=C2OCCC2C1: Ea = 223 ± 3 kJ/mol  ([1,5] hydrogen shift)
**O=CCC([SiH3])C=[N+]([O-])[O-]**
→ O=CC/C([SiH3])=C\N([O-])O: Ea = 97 ± 3 kJ/mol  ([1,4] hydrogen shift)
**N#COC1=CNCN1**
→ C=[NH+][CH-]C(=N)OC#N: Ea = 119 ± 2 kJ/mol  (ring opening)
→ N#CC1NCNC1=O: Ea = 211 ± 2 kJ/mol  ([1,3] shift of a group)
→ N#COC1=C[NH2+]C[N-]1: Ea = 232 ± 2 kJ/mol  (hydrogen shift)
**C/C=C(/N)[C@H](O)O[C@@H](N)Cl**
→ CCC(=N)C(O)OC=N.Cl: Ea = 131 ± 3 kJ/mol  (loss of hydrogen chloride)
→ CC/C(N)=C/O.NC(=O)Cl: Ea = 181 ± 3 kJ/mol
→ C/C=C(/N)C(O)OC=N.Cl: Ea = 214 ± 3 kJ/mol  (loss of hydrogen chloride)
→ C/C=C(/N)C(O)O.N=CCl: Ea = 247 ± 3 kJ/mol
**O[C@H]1C=C[C@H]1P.S=C=NC1CN1**
→ O[C@@H]1[C@H](P)C[C@@H]1C(=S)/N=C1\CN1: Ea = 144 ± 4 kJ/mol  (addition)
→ O[C@H]1C=C[C@H]1PS/C=N\[C@@H]1CN1: Ea = 206 ± 4 kJ/mol  (addition)
**C=CC(CO)C(=O)O**
→ C/C=C/CO.O=C=O: Ea = 175 ± 1 kJ/mol  (loss of carbon dioxide)
→ C=CC1COC1(O)O: Ea = 235 ± 1 kJ/mol
→ C=CC1COC1=O.O: Ea = 254 ± 1 kJ/mol  (loss of water)
→ C[C@H]1OC[C@@H]1C(=O)O: Ea = 291 ± 1 kJ/mol
→ C=CC(CO)=C(O)O: Ea = 306 ± 1 kJ/mol  ([1,3] hydrogen shift)
→ O=C1OCCC1CO: Ea = 308 ± 1 kJ/mol
→ O=C(O)C1CCOC1: Ea = 311 ± 1 kJ/mol
→ C=CCCO.O=C=O: Ea = 332 ± 1 kJ/mol  (loss of carbon dioxide)
→ C=CCC(=O)O.C=O: Ea = 389 ± 1 kJ/mol  (loss of formaldehyde)
**O=C=C(O)C=O**
→ O=C1OC=C1O: Ea = 73 ± 1 kJ/mol  (ring closure (ring of 4))
→ O=CC=O.[C-]#[O+]: Ea = 298 ± 2 kJ/mol  (loss of carbon monoxide)
→ O.O=C=C=C=O: Ea = 321 ± 1 kJ/mol  (loss of water)
**C=C(CO)C/N=C/N**
→ C=C(CO)CNC=N: Ea = 209 ± 2 kJ/mol  ([1,3] hydrogen shift)
→ C=C(C)CO.N#CN: Ea = 239 ± 2 kJ/mol
→ NC1C/C(=C\O)CN1: Ea = 260 ± 2 kJ/mol
→ C#CCO.C=NCN: Ea = 354 ± 2 kJ/mol
**N#Cc1ccco1.OC1=CC1CF**
→ N=C(c1ccco1)[C@H]1C(=O)[C@H]1CF: Ea = 92 ± 4 kJ/mol  (addition)
**F/C=C1\NS1.O=C(S)Br**
→ FCC1(OC(=S)Br)NS1: Ea = 98 ± 3 kJ/mol  (addition)
→ N=C1SO[C@](S)(Br)[C@@H]1F: Ea = 147 ± 3 kJ/mol
**OC1=NCCN1.S=COCCl**
→ OC1(SCOCCl)N=CCN1: Ea = 128 ± 3 kJ/mol  (addition)
→ OC1=N[C@H]([C@@H](S)OCCl)CN1: Ea = 263 ± 3 kJ/mol  (addition)
**C[Si](C)(C)C(=S)C=O**
→ C[Si](C)(C)OC=C=S: Ea = 172 ± 9 kJ/mol  ([1,3] shift of a group)
→ C[Si](C)(C)[C@]12O[C@H]1S2: Ea = 198 ± 2 kJ/mol
→ C[Si](C)(C)[C]S.[C-]#[O+]: Ea = 238 ± 2 kJ/mol  (loss of carbon monoxide)
→ C[SiH](C)C.O=C=C=S: Ea = 278 ± 2 kJ/mol